Calculated barriers (gas phase, electronic energies; closed-shell steps only; from a machine-learned potential)

C=C/C(=N\C)C(S)CC
- CCC1SCC/C1=N\C: activation energy 49.2 ± 0.6 kcal/mol
- C=C/C(NC)=C(\S)CC: activation energy 62.0 ± 0.6 kcal/mol  ([1,3] hydrogen shift)
- C=C/C(=C/CC)N=C.S: activation energy 65.8 ± 2.1 kcal/mol  (loss of hydrogen sulfide)

* * *

CN/N=C(\F)C(C)CON
- C/N=N/[C]C(C)CON.F: activation energy 51.8 ± 0.7 kcal/mol  (loss of hydrogen fluoride)
- CNN=C=C(C)CON.F: activation energy 58.0 ± 0.7 kcal/mol  (loss of hydrogen fluoride)

* * *

C=CCC#C[C@@H]1S[C@H]1C
- C=CCC#C[CH-]/[S+]=C\C: activation energy 52.6 ± 2.1 kcal/mol  (ring opening)
- C[C@@H]1CC1=C=C1S[C@H]1C: activation energy 58.4 ± 0.6 kcal/mol
- C=CCC#C/C(S)=C/C: activation energy 59.4 ± 2.1 kcal/mol
- C[C@@H]1SC1=C=C1C[C@@H]1C: activation energy 59.5 ± 0.6 kcal/mol
- C=CCC#CC(S)C=C: activation energy 62.3 ± 0.6 kcal/mol
- C#C.C=C=C[C@@H]1S[C@H]1C: activation energy 71.5 ± 0.6 kcal/mol  (loss of acetylene)
- C[C@@H]1S[C@H]1C1=CCC=C1: activation energy 73.7 ± 0.6 kcal/mol

* * *

C/C=N/C(S)(CS)P1CC1
- C/C=N/C1(CS)S[PH]12CC2: activation energy 45.9 ± 0.7 kcal/mol
- C=S.CC/N=C(/S)P1CC1: activation energy 50.2 ± 0.7 kcal/mol
- C1=PC1.CC/N=C(\S)CS: activation energy 56.6 ± 0.7 kcal/mol
- CC=N.S=C(CS)P1CC1: activation energy 75.9 ± 0.7 kcal/mol
- C/C=N/C(=S)P1CC1.CS: activation energy 79.0 ± 0.7 kcal/mol  (loss of methanethiol)